Easiest computed reactions found for O=C(O)C/C=C/O, by partner (gas phase, no zero-point energy; reactants and products apart; from a machine-learned potential, ±0.03 eV)

| partner | products | barrier (eV) | reaction energy (eV) |
|---|---|---|---|
| phosphaethene | CPC(C=O)CC(=O)O | 0.32 | -1.67 |
| hydrogen bromide | O=C(O)CCC(O)Br | 0.75 | -0.99 |
| hydroxylamine | O=CCCC(=O)O.[NH3+][O-] | 0.83 | 0.63 |
| trimethylamine | CN(C)C.O/C=C/C=C(O)O | 0.97 | 0.95 |
| vinyl alcohol | O=CCC(O)(O)C/C=C/O | 1.10 | -0.36 |
| methylamine | CN.O=CCCC(=O)O | 1.48 | -0.43 |
| methanethiol | CSC(O)(O)C/C=C/O | 1.78 | 0.17 |
| phosphine | O=C(O)CCC(O)P | 1.99 | -0.91 |